[R]C#C with vinyl alcohol (addition): calculated barriers against R (gas phase, no zero-point energy; relative to separate molecules; lowest routes found)

R = dihydroxyboryl: C#CB(O)O.C=CO → C=C(CC=O)B(O)O

| R | barrier (kcal/mol) | reaction energy (kcal/mol) |
|---|---|---|
| trifluoromethoxy | 22.4 ± 0.7 | -59.7 ± 0.7 |
| chloro | 25.8 ± 0.4 | -53.7 ± 0.4 |
| cyclopropyl | 26.3 ± 0.3 | -44.6 ± 0.3 |
| dihydroxyboryl | 28.3 ± 0.6 | -39.0 ± 0.6 |
| silyl | 27.2 ± 0.4 | -37.0 ± 0.4 |
| H | 26.7 ± 0.2 | -45.7 ± 0.2 |